Computed reactions, easiest found (electronic energies, gas phase; products apart; closed-shell steps only)

# C=C1SCC2CC=C1C2

| product | reaction energy (eV) | barrier (eV) |
|---|---|---|
| CC1=C2C=CC(CS1)C2 | 0.12 ± 0.03 | 2.84 ± 0.03 |
| C=C1SC[C@H]2C[C@@]13C[C@H]23 | 0.72 ± 0.03 | 3.04 ± 0.09 |
| C[C@]12SC[C@@H]3CC=C1[C@@H]32 | 0.86 ± 0.03 | 3.58 ± 0.09 |
| C[C-]1[S+]=CC2CC=C1C2 | 1.45 ± 0.03 | 4.11 ± 0.09 |

# C=C=C1CCOC1Cl

| product | reaction energy (eV) | barrier (eV) |
|---|---|---|
| C#CC1=COCC1.Cl | 0.72 ± 0.02 | 1.67 ± 0.03 |
| C=C1[C@H]2OCC[C@@]12Cl | 0.54 ± 0.02 | 2.10 ± 0.03 |
| C=C/C(=C/Cl)CC=O | -0.52 ± 0.02 | 3.41 ± 0.09 |
| C=C1OCC/C1=C\Cl | -0.65 ± 0.02 | 3.49 ± 0.03 |
| C=C=C(C=C)C(O)Cl | 0.33 ± 0.02 | 3.62 ± 0.02 |